Computed activation energies (gas phase, no zero-point energy; from a machine-learned potential, ±0.6 kcal/mol)

OCN1C=COCC1

| product | barrier (kcal/mol) | kind |
|---|---|---|
| C1=COCCN1.C=O | 43.6 | loss of formaldehyde |
| C1=NCCOC1.C=O | 51.9 | loss of formaldehyde |
| C=C.O=C/C=N/CO | 59.5 | retro-[4+2] cycloaddition |
| C1CN2COC(C2)O1 | 74.1 |  |
| OC[NH+]1C=CO[CH-]C1 | 81.2 | hydrogen shift |